Calculated reaction path (electronic energies, gas phase; ±0.7 kcal/mol)

C=COC(/C=C/CF)CC → CC/C=C/C(CF)CC=O ([3,3] sigmatropic shift)

Start (Å)
C -0.59 0.85 -1.48
C 0.27 0.48 -0.53
C -0.00 -0.60 0.46
O 0.15 -0.10 1.79
C -0.79 0.81 2.17
C -0.70 1.47 3.32
C -0.30 1.91 -2.49
F -1.27 2.90 -2.41
C 0.96 -1.77 0.34
C 0.86 -2.49 -1.00
H -1.56 0.37 -1.56
H 1.23 0.98 -0.44
H -1.03 -0.96 0.33
H -1.61 0.96 1.48
H -1.48 2.16 3.59
H 0.13 1.32 3.99
H -0.33 1.52 -3.50
H 0.67 2.37 -2.31
H 0.75 -2.46 1.16
H 1.98 -1.39 0.49
H 1.52 -3.35 -1.02
H 1.12 -1.83 -1.82
H -0.16 -2.84 -1.17

Saddle point (Å), 29.3 kcal/mol above the start
C -0.63 1.26 -0.61
C 0.33 0.27 -0.51
C -0.00 -0.98 0.01
O -0.27 -0.51 1.84
C -1.14 0.44 1.89
C -0.84 1.74 1.59
C -0.29 2.61 -1.15
F -1.21 3.56 -0.72
C 1.02 -2.06 0.17
C 1.15 -2.89 -1.10
H -1.67 0.98 -0.72
H 1.37 0.56 -0.52
H -1.02 -1.32 -0.12
H -2.20 0.15 1.97
H -1.60 2.50 1.64
H 0.19 2.07 1.62
H -0.33 2.60 -2.24
H 0.70 2.93 -0.82
H 0.73 -2.69 1.01
H 1.98 -1.60 0.43
H 1.88 -3.69 -0.97
H 1.47 -2.28 -1.94
H 0.20 -3.35 -1.37

Product (Å), -17.3 kcal/mol from the start
C -0.67 1.25 0.17
C 0.36 0.19 -0.03
C 0.10 -1.07 -0.39
O -0.59 0.27 3.52
C -1.18 0.66 2.55
C -0.69 1.74 1.62
C -0.39 2.41 -0.77
F -1.34 3.40 -0.62
C 1.14 -2.13 -0.58
C 1.07 -2.76 -1.97
H -1.65 0.85 -0.09
H 1.40 0.48 0.17
H -0.93 -1.36 -0.57
H -2.15 0.21 2.27
H -1.38 2.58 1.70
H 0.30 2.06 1.95
H -0.41 2.08 -1.81
H 0.59 2.85 -0.56
H 0.99 -2.91 0.17
H 2.13 -1.71 -0.41
H 1.80 -3.55 -2.08
H 1.25 -2.01 -2.74
H 0.08 -3.19 -2.15

Bond lengths, start to saddle to product (Å; atoms in order): C3–O4 1.43, 1.91, 4.19; C1–C6 4.85, 2.27, 1.53


C=COC(/C=C/S(C)(=O)=O)[N+](=O)[O-] → C=CO/C=C\C(ON=O)S(C)(=O)=O ([2,3] sigmatropic shift)

Start (Å)
C 1.00 0.72 0.12
C -0.07 0.81 -0.66
C -1.38 0.19 -0.29
O -1.28 -0.52 0.88
C -2.49 -0.88 1.45
C -2.53 -1.76 2.43
S 2.48 1.55 -0.35
C 3.58 0.22 -0.71
O 2.23 2.26 -1.57
O 2.97 2.23 0.81
N -1.78 -0.73 -1.46
O -2.12 -0.15 -2.48
O -1.72 -1.93 -1.29
H 1.01 0.22 1.07
H -0.03 1.35 -1.60
H -2.18 0.93 -0.28
H -3.36 -0.38 1.04
H -1.63 -2.25 2.79
H -3.48 -2.01 2.88
H 3.19 -0.34 -1.56
H 3.68 -0.40 0.17
H 4.53 0.68 -0.96

Saddle point (Å), 37.1 kcal/mol above the start
C 0.94 0.58 0.05
C -0.09 1.45 -0.23
C -1.35 1.07 0.17
O -1.52 0.28 1.22
C -2.79 -0.25 1.43
C -2.97 -1.17 2.35
S 2.54 0.94 -0.61
C 3.22 -0.64 -0.97
O 2.37 1.67 -1.83
O 3.28 1.52 0.48
N -0.90 -0.82 -1.28
O -1.58 -1.61 -1.90
O 0.34 -1.03 -1.16
H 0.93 -0.09 0.90
H 0.01 2.15 -1.04
H -2.25 1.49 -0.27
H -3.56 0.15 0.78
H -2.15 -1.54 2.94
H -3.96 -1.57 2.51
H 2.63 -1.12 -1.74
H 3.25 -1.22 -0.06
H 4.23 -0.44 -1.32

Product (Å), -0.2 kcal/mol from the start
C 0.32 -0.19 -0.88
C -0.59 0.99 -0.93
C -1.42 1.30 0.07
O -1.51 0.53 1.18
C -2.36 0.96 2.16
C -2.53 0.27 3.28
S 2.03 0.40 -0.75
C 2.98 -1.07 -0.90
O 2.30 1.24 -1.88
O 2.17 0.91 0.58
N 0.04 -2.36 -1.71
O -0.04 -3.03 -2.66
O 0.20 -0.97 -2.07
H 0.13 -0.81 -0.01
H -0.53 1.63 -1.79
H -2.05 2.17 0.03
H -2.88 1.89 1.95
H -1.99 -0.66 3.45
H -3.20 0.64 4.03
H 2.88 -1.47 -1.90
H 2.66 -1.79 -0.14
H 4.01 -0.77 -0.70

Bond lengths, start to saddle to product (Å; atoms in order): C3–N11 1.55, 2.43, 4.32; C1–O13 4.05, 2.10, 1.42


COC(N)(O)C1CC1 → CO.NC(=O)C1CC1 (loss of methanol)

Start (Å)
C -2.49 -0.30 -0.58
O -1.20 0.27 -0.73
C -0.25 -0.12 0.25
N -0.67 0.03 1.61
O 0.04 -1.48 0.11
C 0.94 0.77 -0.02
C 2.30 0.35 0.45
C 1.98 0.38 -1.02
H -3.02 0.12 0.27
H -2.44 -1.39 -0.46
H -3.04 -0.07 -1.48
H -0.96 0.98 1.79
H -1.42 -0.61 1.83
H 0.13 -1.64 -0.84
H 0.70 1.83 0.03
H 2.95 1.11 0.85
H 2.36 -0.62 0.91
H 2.40 1.17 -1.63
H 1.88 -0.57 -1.53

Saddle point (Å), 31.8 kcal/mol above the start
C -2.41 -0.35 -0.94
O -1.03 -0.27 -1.14
C -0.03 -0.31 0.52
N -0.84 -0.11 1.57
O 0.24 -1.56 0.18
C 0.96 0.76 0.24
C 2.40 0.43 0.56
C 1.95 0.56 -0.86
H -2.77 0.52 -0.39
H -2.70 -1.25 -0.39
H -2.93 -0.37 -1.91
H -1.08 0.82 1.85
H -1.49 -0.85 1.79
H -0.36 -1.34 -0.76
H 0.62 1.77 0.44
H 3.00 1.22 0.99
H 2.60 -0.56 0.93
H 2.23 1.44 -1.42
H 1.85 -0.35 -1.43

Product (Å), -13.3 kcal/mol from the start
C -1.53 -1.78 -2.23
O -0.19 -1.58 -1.85
C -0.21 0.22 1.40
N -0.97 0.58 2.47
O -0.35 -0.87 0.86
C 0.78 1.23 0.96
C 2.09 0.71 0.41
C 1.09 1.30 -0.52
H -2.17 -0.95 -1.90
H -1.94 -2.71 -1.82
H -1.57 -1.82 -3.31
H -0.83 1.45 2.94
H -1.63 -0.08 2.82
H -0.17 -1.46 -0.89
H 0.82 2.15 1.52
H 2.98 1.27 0.65
H 2.19 -0.37 0.39
H 1.29 2.29 -0.92
H 0.55 0.63 -1.16

Bond lengths, start to saddle to product (Å; atoms in order): O2–C3 1.42, 1.94, 3.72; O5–H14 0.96, 1.14, 1.86; O2–H14 2.33, 1.32, 0.97